Reactions found by calculation (gas phase, electronic energies; relative to separate molecules; products in contact; from a machine-learned potential, ±3 kJ/mol)

CO/C=C/C=[CH2:4].C[C:1](=[NH:2])[Br:3]>>C/[O+]=C/C=C\[CH3:4].C[C:1]#[N:2].[Br-:3]
broken C1–Br3, N2–H5; formed H5–C4
barrier 111 kJ/mol; reaction energy -6 kJ/mol

CO/[CH:4]=C/C=[CH2:3].C[C:1](Br)=[NH:2]>>CO[C@H:4]1C=C[CH2:3][NH:2][C@:1]1(C)Br
formed C1–C4, N2–C3
barrier 144 kJ/mol; reaction energy -115 kJ/mol